Isomers by computed energy, eV (gas phase, electronic energies; best shapes found; machine-learned potential, ±0.03 eV)

| isomer | energy |
|---|---|
| C=C1CC(=O)CN1OC | 0.00 |
| C=C1C(C=O)CON1C | 0.17 |
| CON(C)C1=CC(=O)C1 | 0.67 |
| C=C(C=C=O)N(C)OC | 0.82 |

| isomer | energy |
|---|---|
| CB(C)CC(=O)NC=N | 0.00 |
| C[B-]1(C)C=CO[NH+]1C=N | 2.36 |
| CB(C)[C@@H]1[C@@H]2NO[C@H]1N2 | 3.30 |
| C[B-]1(C)C2C3NC2[NH+]1O3 | 3.38 |

| isomer | energy |
|---|---|
| CN(N)/C(N)=C/O | 0.00 |
| CN1NC1(N)CO | 0.30 |
| CN(N)C(N)[C]O | 1.84 |

| isomer | energy |
|---|---|
| O=C(NO)C1CC1 | 0.00 |
| O/N=C(/O)C1CC1 | 0.30 |
| C=C/C=C(\O)NO | 0.63 |
| CCC1O/C1=N\O | 1.25 |
| ONC(O)=C1CC1 | 1.57 |

| isomer | energy |
|---|---|
| CC1(S)[NH2+][BH-]1C(=O)O | 0.00 |
| CC1(SC(=O)O)[BH2-][NH2+]1 | 0.38 |
| CC12[NH2+][BH-]1C(O)(O)S2 | 1.44 |

| isomer | energy |
|---|---|
| C[C@@H]1C(C)(C)OC[C@@]1(O)Br | 0.00 |
| COC(C)(C)C(C)C(=O)Br | 0.27 |
| COC(C)(C)C(Br)C(C)=O | 0.51 |
| CO[C@@]1(C)C[C@](O)(Br)[C@H]1C | 0.99 |

| isomer | energy |
|---|---|
| C/C(=N/N)C(C)(C)C(C)F | 0.00 |
| C=C(NN)C(C)(C)C(C)F | 0.23 |
| C/C(=[NH+]\[NH-])C(C)(C)C(C)F | 0.74 |
| C=[C-]N[NH2+]C(C)(C)C(C)F | 3.46 |

| isomer | energy |
|---|---|
| C=CC1(S)NOC(=C)C1=C | 0.00 |
| C=C[C@@]12NO[C@@](C)(S1)C2=C | 0.44 |
| S[C@@]12NOC3=C1CC[C@@H]2C3 | 2.11 |

| isomer | energy |
|---|---|
| C[C@@]12CO[C@@H](NSC1)O2 | 0.00 |
| CC1(CO)CSN=CO1 | 0.08 |
| CC1(O)COC=NSC1 | 0.40 |
| CS/N=C\OCC(C)=O | 0.56 |
| CO/C=N\SCC(C)=O | 0.57 |
| C=NSCC(C)(O)C=O | 0.63 |
| [C-]#[N+]SCC(C)(O)CO | 1.23 |

| isomer | energy |
|---|---|
| O[C@H]1C[C@H]2NBO[C@@H]2O1 | 0.00 |
| BN[C@@H]1C[C@H](O)OC1=O | 0.15 |
| BNC(C=O)CC(=O)O | 0.27 |
| BNC(CC=O)C(=O)O | 0.34 |
| BNC(/C=C\O)C(=O)O | 0.67 |
| BNC1=C(O)OC(O)C1 | 1.13 |
| B/N=C\C(=O)OC(C)O | 1.16 |
| BN=CC(=O)OC(C)O | 1.17 |
| BNC(=C=O)CC(O)O | 1.61 |
| BN1[C@@H]2C[C@H](O)O[C@@]21O | 2.03 |